[3+2] cycloaddition: 6 computed examples (electronic energies, gas phase; relative to separate molecules; from a machine-learned potential, ±0.6 kcal/mol)

(barrier, reaction energy; kcal/mol)
C=[N+]=[N-].COc1ccc([SiH2]Cl)cc1 → COC1=C[C@@H]2N=NC[C@]2([SiH2]Cl)C=C1: 26.9, -5.7
C#[N+][O-].C=C[SiH2]Cl → Cl[SiH2]C1C=NOC1: 10.0, -43.7
C=[O+][O-].Nc1ccc([SiH2]Cl)cc1 → N[C@@]12C=CC([SiH2]Cl)=C[C@@H]1COO2: 4.3, -34.0
C#[N+][O-].NC(=O)[SiH2]Cl → NC1([SiH2]Cl)OC=NO1: 16.0, -20.5
C=C(C)[SiH2]Cl.C=[N+](C)[O-] → CN1CC(C)([SiH2]Cl)CO1: 11.8, -28.3
C#C[SiH2]Cl.O=[O+][O-] → Cl[SiH2]C1=COOO1: 6.5, -57.7